Calculated reactions, lowest barriers found (electronic energies, gas phase; relative to separate molecules; ±0.03 eV)

Reactions of C#CC(=O)C=S.C1=C[C@@H]2S[C@@H]2N1
  [O-]C(=C=CSC1C=CC=[NH+]1)C=S   Ea = 0.70 eV   energy change 0.34 eV
  C#CC(=O)[C@H](S)[C@H]1C=CC(=S)N1   Ea = 0.80 eV   energy change -2.01 eV
  S=CC1=C=C[C@@H]2N[C@H]3S[C@H]3[C@@H]2O1   Ea = 1.30 eV   energy change -0.31 eV
Reactions of C=C1OCC(=O)OC1=S
  O=C1COC2=C(O1)SC2   Ea = 1.64 eV   energy change 0.65 eV
  O=C1COC(=C=S)CO1   Ea = 2.72 eV   energy change 0.77 eV
  C=C(OC=C=O)C(=O)S   Ea = 2.83 eV   energy change 1.11 eV
  O=C1CO[C@@]23C[C@@]2(O1)S3   Ea = 3.03 eV   energy change 1.82 eV
  C=C1OC=C(O)OC1=S   Ea = 3.29 eV   energy change 0.86 eV
  C#CC(=S)OC(=O)CO   Ea = 3.58 eV   energy change 1.23 eV